Loss of hydrogen fluoride: 15 computed examples (gas phase, electronic energies; products apart; closed-shell steps only)

(barrier, reaction energy; eV)
CCCC(N)(F)SCC | CCCC(=N)SCC.F | 1.54 ± 0.03 | 0.31 ± 0.03
C[C@@H]1CC[C@@H]([C@](C)(O)F)C1=O | CC(=O)[C@@H]1CC[C@@H](C)C1=O.F | 1.92 ± 0.03 | 0.54 ± 0.03
N#CCCC(N)F | F.N#CCCC=N | 2.00 ± 0.02 | 0.69 ± 0.02
N[C@@H](F)[C@@H]1C[C@@H]1O | F.N/C=C1/CC1O | 2.17 ± 0.02 | 1.29 ± 0.02
NCCOC(F)(F)F | F.NC1COC1(F)F | 4.35 ± 0.02 | 0.85 ± 0.02
CC(F)(S)ON | CC(=[SH+])O[NH-].F | 1.81 ± 0.02 | 2.08 ± 0.02
CC[C@@H](OC)[C@H](F)CCN | CC/C(=C\CCN)OC.F | 2.64 ± 0.03 | 0.42 ± 0.03
CCN(C)C(F)CC#N | CCN(C)/C=C\C#N.F | 1.63 ± 0.03 | 0.41 ± 0.03
C=C(C)[C@@H]1OC[C@@H]2N[C@@]21F | C=C(C)[C@@H]1OC[C@@H]2N=C12.F | 3.32 ± 0.03 | 1.90 ± 0.03
F[C@@H]1CNC[C@@H]1N=S | F.S=NC1C=CNC1 | 2.78 ± 0.09 | 0.32 ± 0.09
C=C(C)C(F)(CC)NC | CCC1=C(C)CN1C.F | 3.48 ± 0.03 | 1.28 ± 0.03
CO[C@@](C)(F)[C@H]1C=CCO1 | C=C(OC)C1C=CCO1.F | 2.22 ± 0.03 | 0.85 ± 0.03
CC(F)(Cl)C(=O)O | C=C(Cl)C(=O)O.F | 2.91 ± 0.02 | 0.58 ± 0.02
CC(C)/C(C=O)=C/CF | C=CC(C=O)=C(C)C.F | 3.38 ± 0.03 | 0.39 ± 0.03
CCC(N)F | CCC=N.F | 1.92 ± 0.02 | 0.73 ± 0.02